Loss of hydrogen, calculated barrier and reaction energy (gas phase, electronic energies; products apart; closed-shell steps only; machine-learned potential)

barrier, reaction energy in eV
CC1=NC[SiH2]C1 | C=C1C[SiH2]C=N1.[H][H] | 3.81 ± 0.02 | +1.67 ± 0.02
BC1CC1 | B1[C@H]2C[C@@H]12.[H][H] | 2.14 ± 0.02 | +1.64 ± 0.01
O[BH2-][NH2+]CCF | OBNCCF.[H][H] | 1.80 ± 0.02 | -0.44 ± 0.02
CCCCOP | CC1CCOP1.[H][H] | 3.79 ± 0.02 | +0.57 ± 0.02
N[SiH](F)N=C=O | N=[Si](F)N=C=O.[H][H] | 3.49 ± 0.02 | +2.81 ± 0.02
C/C=C(\N)C(C)ON | C=CC(=N)C(C)ON.[H][H] | 2.95 ± 0.03 | +1.53 ± 0.02
CNP(C)CN | CNP(C)C=N.[H][H] | 4.67 ± 0.02 | +1.27 ± 0.02
C[C@H]1CP[C@@](C)(CF)O1 | CC(=O)C/P=C(/C)CF.[H][H] | 3.32 ± 0.09 | +1.51 ± 0.03
C[C@H]1OC[C@@H](O)O1 | CC1OCC(=O)O1.[H][H] | 3.69 ± 0.02 | +0.51 ± 0.01
OC(=C=CP)CCl | O=C(C#CP)CCl.[H][H] | 3.13 ± 0.02 | +1.03 ± 0.02